Isomers, calculated energies in kcal/mol (gas phase, electronic energies; best shapes found; machine-learned potential, ±0.3 kcal/mol)

isomer,energy
C#CC(F)C(=O)O,0.0
C=C(F)C1OC1=O,6.4
O=C(O)C1C=C1F,14.4

isomer,energy
C=C1C=CCC1=O,0.0
C#CC(=O)CC=C,40.9
C=CCC=C=C=O,41.9
C=CC1C(=C)C1=O,57.8